Calculated barriers (gas phase, electronic energies; from a machine-learned potential)

C=C1CCC(N)(C#N)O1
* CC(=O)CCC(=N)C#N, activation energy 1.76 ± 0.03 eV
* C=C(O)CCC(=N)C#N, activation energy 2.18 ± 0.09 eV
* NC1=C=NCC(=O)CC1, activation energy 2.20 ± 0.03 eV
* NC12CCC(=O)CC1=N2, activation energy 2.58 ± 0.03 eV
* C=C(C#N)CCC(N)=O, activation energy 2.88 ± 0.03 eV


O=C=C=NC1(CS)CNN1
* N#CC=O.SCC1=CNN1, activation energy 1.16 ± 0.04 eV
* C=NN/C(CS)=N\C=C=O, activation energy 1.36 ± 0.03 eV
* O=C=C1NC2(CNN2)CS1, activation energy 1.76 ± 0.03 eV
* C=[NH+]N/C(CS)=N/C#C[O-], activation energy 1.90 ± 0.09 eV
* C=N.N=C(CS)N=C=C=O, activation energy 2.06 ± 0.09 eV


O=C(/C=C/C(O)C(=O)O)CF
* O=C(CF)C/C=C/O.O=C=O, activation energy 1.80 ± 0.03 eV
* O.O=C/C=C/C(=O)CF.[C-]#[O+], activation energy 2.61 ± 0.03 eV
* O.O=CC(=O)/C=C/C(=O)CF, activation energy 2.77 ± 0.03 eV
* O=C(O)C(O)/C=C/C(O)=C\F, activation energy 2.93 ± 0.03 eV
* O=C(/C=C/CO)CF.O=C=O, activation energy 3.50 ± 0.03 eV
* O=C(CF)[C@@H]1C[C@H](O)C(=O)O1, activation energy 3.74 ± 0.09 eV
* C=CC(=O)CF.O=CC(=O)O, activation energy 4.41 ± 0.03 eV